Calculated relative energies of isomers, kcal/mol (gas phase, electronic energies; best shapes found; from a machine-learned potential, ±0.6 kcal/mol)

| isomer | energy |
|---|---|
| C=CCC(C)(C)B(C)O | 0.0 |
| CB1CC(O)CC1(C)C | 24.3 |
| CB(CC=O)C(C)(C)C | 30.2 |
| CB(C)C(C)(C)CC=O | 30.7 |

| isomer | energy |
|---|---|
| FCC#CC1CCCN1 | 0.0 |
| C=C(C#CCF)NCC | 7.2 |
| CCNC(C)=C=C=CF | 13.8 |
| C=C([C-]=C=CF)[NH2+]CC | 64.5 |

| isomer | energy |
|---|---|
| C=C(CN)C(N)(S)C(C)=O | 0.0 |
| CC(=O)[C@](N)(S)[C@@]1(C)CN1 | 3.7 |
| CC(=O)[C@]([NH3+])([S-])[C@@]1(C)CN1 | 12.6 |
| C[C@]1(O)N2C[C@]2(C)[C@@]1(N)S | 17.5 |
| C[C@@]1(O)N[C@@]1(S)[C@@]1(C)CN1 | 22.8 |

| isomer | energy |
|---|---|
| CC1=C(S)[C@H](C)[C@@H](C)[C@@H]1N | 0.0 |
| CC1=C(C)[C@@H](N)[C@H](C)[C@H]1S | 0.6 |
| C/C=C1\S[C@](C)(CN)[C@H]1C | 14.8 |
| CCC(=S)C(C)/C(C)=C/N | 15.9 |
| C/C=C(\S)C(C)/C(C)=C/N | 17.6 |

| isomer | energy |
|---|---|
| C=C(O)CC(=S)N(C)C | 0.0 |
| C=C(O)C/C(=N\C)SC | 7.4 |
| C=N[C@]1(SC)C[C@@]1(C)O | 21.5 |

| isomer | energy |
|---|---|
| CC([SiH3])/C(=C/S)N=C=N | 0.0 |
| CC([SiH3])C1=CSNC=N1 | 3.1 |
| CC([SiH3])C(=C=S)/N=C\N | 7.1 |
| CC([SiH3])/C(C=S)=N/C=N | 8.0 |